Calculated relative energies of isomers, kcal/mol (gas phase, electronic energies; best shapes found; ±0.6 kcal/mol)

C=N[C@H](OC)[C@@H](C)P  0.0
CO[C@]1([C@@H](C)P)CN1  8.9
[CH2-]/[NH+]=C(/OC)C(C)P  35.8

---

C=NCCCC(=N)F  0.0
CN1CCCC(F)=N1  6.1
C[NH+]1CCC=C(F)[N-]1  40.1